Calculated reactions, lowest barriers found (electronic energies, gas phase; relative to separate molecules; products apart, ions in contact; closed-shell steps only; from a machine-learned potential)

CCCCC=O.CCSCO

| product | barrier (kcal/mol) | reaction energy (kcal/mol) | kind |
|---|---|---|---|
| CCCCC(O)OCSCC | 36.7 ± 0.8 | -14.1 ± 0.8 | addition |
| CCCCOCSCC.[CH]O | 111.8 ± 0.8 | 73.4 ± 0.8 |  |


CC1=CO[C@](C)([C@H](N)O)C1

| product | barrier (kcal/mol) | reaction energy (kcal/mol) | kind |
|---|---|---|---|
| CC1=COC(C)(C=O)C1.N | 46.7 ± 0.7 | 14.7 ± 0.7 | loss of ammonia |
| CC1=COC(C)(C=N)C1.O | 55.5 ± 0.7 | 16.1 ± 0.7 | loss of water |


CC(=O)C(CO)(C[SiH3])C(C)C

| product | barrier (kcal/mol) | reaction energy (kcal/mol) | kind |
|---|---|---|---|
| CC(C)[C@]1(CO)C[SiH2]O[C@@H]1C | 45.7 ± 0.8 | -32.7 ± 0.8 |  |
| C=O.CC(=O)C(C[SiH3])C(C)C | 91.4 ± 0.8 | 16.4 ± 0.8 | loss of formaldehyde |
| CC(C)C1(C[SiH3])CO1.C[C]O | 106.5 ± 0.8 | 82.6 ± 0.8 |  |


C/C=C1/ON1C.CCOC1=CN1

| product | barrier (kcal/mol) | reaction energy (kcal/mol) | kind |
|---|---|---|---|
| CCOC(=N)[C@H]1[C@@H](C)[C@]12ON2C | 5.4 ± 0.9 | -86.7 ± 0.8 |  |
| CCOC1=N[C@H]1[C@H](C)[C@@H]1ON1C | 15.5 ± 0.9 | -74.0 ± 0.8 | addition |
| CCO[C@]1([C@@H](C)[C@H]2ON2C)C=N1 | 23.4 ± 0.8 | -67.8 ± 0.8 | addition |


C=C1[C@H](C)SC[C@@]1(C)CC

| product | barrier (kcal/mol) | reaction energy (kcal/mol) | kind |
|---|---|---|---|
| C=C.CC1=C(C)C(C)SC1 | 56.3 ± 0.7 | 22.1 ± 0.7 | loss of ethylene |
| C/C=C(\C)C(C)(C=S)CC | 73.5 ± 2.1 | 18.0 ± 0.7 |  |
| C=CC(=C)C(C)(CC)CS | 73.8 ± 0.7 | 22.4 ± 0.7 |  |
| C=CC(C)SCC(=C)CC | 111.5 ± 0.7 | 20.3 ± 0.7 |  |


C=C1C(=O)NC1OC

| product | barrier (kcal/mol) | reaction energy (kcal/mol) | kind |
|---|---|---|---|
| C=C=COC.N=C=O | 49.9 ± 0.6 | 22.6 ± 0.6 | retro-[2+2] cycloaddition |
| C=C=C([O-])/[NH+]=C/OC | 54.5 ± 0.6 | 46.0 ± 0.6 | ring opening |
| C=C1C=NC1=O.CO | 59.1 ± 0.6 | 29.4 ± 0.6 | loss of methanol |
| C=C(C=O)C(=N)OC | 90.3 ± 1.0 | -7.6 ± 0.6 |  |
| C=CC(N=C=O)OC | 93.1 ± 0.7 | -8.2 ± 0.6 |  |
| CO[C@H]1N2C(=O)[C@@]12C | 94.6 ± 0.6 | 31.7 ± 0.6 |  |
| COC1=C(C)C(=O)N1 | 96.2 ± 0.6 | 4.7 ± 0.6 | [1,3] hydrogen shift |
| COC(=N)C(C)=C=O | 98.5 ± 2.2 | -9.4 ± 0.6 |  |


C[C@H](N)O[C@H](C)CC#CCO

| product | barrier (kcal/mol) | reaction energy (kcal/mol) | kind |
|---|---|---|---|
| CC(O)CC#CCO.CC=N | 55.6 ± 0.8 | 15.2 ± 0.8 |  |
| C=C=CCO.C=COC(C)N | 68.7 ± 0.8 | 23.3 ± 0.8 |  |
| CC(=O)CC#CCO.CC=N.[H][H] | 69.1 ± 0.8 | 38.4 ± 0.8 |  |
| C[C@H](N)O[C@H](C)C/C=C1\CO1 | 75.9 ± 0.8 | 7.2 ± 0.8 |  |
| C=COC(C)CC#CCO.N | 76.9 ± 0.8 | 19.3 ± 0.8 | loss of ammonia |
| C[C@@H]1CC=C(CO)N[C@@H](C)O1 | 84.3 ± 2.1 | -30.3 ± 0.8 |  |


C=CC1(C)NCC(=C)N1C

| product | barrier (kcal/mol) | reaction energy (kcal/mol) | kind |
|---|---|---|---|
| C=C/C(C)=N/C/C(C)=N/C | 57.6 ± 0.7 | 4.8 ± 0.7 |  |
| C=C1CN2[C@H](C)[C@]2(C)N1C | 76.8 ± 2.1 | 7.5 ± 0.7 |  |


CC(S)Br.NC=C=CP

| product | barrier (kcal/mol) | reaction energy (kcal/mol) | kind |
|---|---|---|---|
| CC(S)Br.N=C/C=C\P | 12.6 ± 0.7 | -16.6 ± 0.6 |  |
| CC(Br)S/C(=C\N)CP | 40.3 ± 0.6 | -42.2 ± 0.6 | addition |
| CC(Br)S/C(=C/P)CN | 43.1 ± 0.6 | -33.9 ± 0.6 | addition |
| CC(Br)S/C(=C/N)CP | 46.8 ± 0.6 | -41.2 ± 0.6 | addition |


C[C@H]1C(=C=O)C[C@@H]2C[C@@H]21

| product | barrier (kcal/mol) | reaction energy (kcal/mol) | kind |
|---|---|---|---|
| C=C[C@H]1C[C@H]1CC#CO | 69.9 ± 0.4 | 49.2 ± 0.4 |  |
| CC1=CC(C)CC1=C=O | 78.5 ± 0.4 | -11.1 ± 0.4 |  |


C[C@]1(N)C[C@@H](N)NOCS1

| product | barrier (kcal/mol) | reaction energy (kcal/mol) | kind |
|---|---|---|---|
| CC(N)(CC(=N)N)SCO | 61.2 ± 0.8 | -40.6 ± 0.7 |  |
| CC(N)(CC(N)N)SC=O | 62.1 ± 2.1 | -39.5 ± 0.7 |  |
| CC(N)(/C=C/N)SCON | 68.6 ± 0.7 | 17.2 ± 0.7 |  |
| CC(N)(CC=N)SCON | 74.0 ± 0.7 | 11.8 ± 0.7 |  |


COC/[NH+]=C(\C)CCl

| product | barrier (kcal/mol) | reaction energy (kcal/mol) | kind |
|---|---|---|---|
| C=O.C=[NH+]C(C)CCl | 37.3 ± 0.6 | 9.4 ± 0.6 | loss of formaldehyde |
| C[OH+]C/N=C(\C)CCl | 37.9 ± 0.6 | 28.6 ± 0.6 | [1,3] hydrogen shift |
| CC1(CCl)C=[O+]CN1.[H][H] | 83.0 ± 0.6 | 39.5 ± 0.6 | loss of hydrogen |
| C=C(CCl)[NH2+]COC | 86.0 ± 0.6 | 14.0 ± 0.6 | [1,3] hydrogen shift |
| C/[NH+]=C(\C)CCl.C=O | 108.9 ± 2.1 | -3.7 ± 0.6 | loss of formaldehyde |